C=CC1CC1 with 12 partners: lowest computed barriers found (gas phase, no zero-point energy; relative to separate molecules; closed-shell steps only)

dimethylborane: CB(C)C(C)C1CC1, barrier 16 ± 2 kJ/mol, ΔE -131 ± 2 kJ/mol
hydrogen bromide: CC(Br)C1CC1, barrier 99 ± 2 kJ/mol, ΔE -97 ± 2 kJ/mol
phosphaethene: PCCC=C1CC1, barrier 103 ± 2 kJ/mol, ΔE -61 ± 2 kJ/mol
cyclopentadiene: C1=C[C@@H]2C[C@H]1C[C@H]2C1CC1, barrier 104 ± 2 kJ/mol, ΔE -112 ± 2 kJ/mol
1-methoxybutadiene: CO[C@@H]1C=CC[C@@H](C2CC2)C1, barrier 108 ± 2 kJ/mol, ΔE -160 ± 2 kJ/mol
furan: C1=C[C@@H]2O[C@H]1C[C@@H]2C1CC1, barrier 117 ± 2 kJ/mol, ΔE -50 ± 2 kJ/mol
boron trifluoride: FB(F)CC(F)C1CC1, barrier 121 ± 3 kJ/mol, ΔE 63 ± 3 kJ/mol
methanol: COC(C)C1CC1, barrier 209 ± 1 kJ/mol, ΔE -78 ± 1 kJ/mol
silane: [SiH3]CCC1CC1, barrier 212 ± 2 kJ/mol, ΔE -123 ± 2 kJ/mol
methylamine: CNCCC1CC1, barrier 219 ± 2 kJ/mol, ΔE -74 ± 2 kJ/mol
water: CC(O)C1CC1, barrier 229 ± 1 kJ/mol, ΔE -63 ± 1 kJ/mol
trimethylamine: CC(CN(C)C)C1CC1, barrier 364 ± 3 kJ/mol, ΔE -98 ± 3 kJ/mol